Isomers by computed energy, kJ/mol (gas phase, no zero-point energy; best shapes found; from a machine-learned potential)

isomer,energy
O=C(F)C1(O)CCNC1,0
CC/N=C/C(O)=C(\O)F,95 ± 3
C=NCC(O)(F)C(=C)O,109 ± 3
O=C(CN1CC1)C(O)F,154 ± 3
CC/N=C\C(O)=C(/O)F,156 ± 3
O/C(F)=C(/O)CN1CC1,205 ± 3
[CH2-][NH+]1COC(F)=C(O)C1,401 ± 3

isomer,energy
C[C@@H]1C(Cl)=CO[C@@]1(C)F,0
C/C(=C(\Cl)C=O)C(C)F,32 ± 3
C=C(F)[C@H](C)[C@@H](Cl)C=O,47 ± 3
C[C@H]1[C@](C)(F)[C@@]1(Cl)C=O,81 ± 3
C=C(F)C(C)/C(Cl)=C\O,85 ± 3

isomer,energy
CC(C)=CN(C)C,0
C=C(C)CN(C)C,5 ± 2
C[C@@H]1C[C@@H]1N(C)C,35 ± 2

isomer,energy
CC1CC(=O)N(P)C1,0
CC1C=C(O)N(P)C1,112 ± 2
CC(=O)/C=C/CNP,127 ± 2
CC(C=C=O)CNP,156 ± 2
C[C@@H]1[C@@H](C=O)[C@H]1NP,160 ± 2

isomer,energy
S=C/C=[NH+]/[S-],0
N1[C@@H]2SS[C@H]12,32 ± 2
S=CC1NS1,39 ± 1
N1S[C@@H]2S[C@H]12,51 ± 1

isomer,energy
O/N=C\Cl,0
[O-]/[NH+]=C\Cl,61 ± 1
ON[C]Cl,138 ± 1